Computed reactions and their energies (gas phase, no zero-point energy; products apart; ±1.3 kJ/mol)

C[C@@H]1[C@H]2[C@H]1[C@@]2(C)O
1. CC(=O)[C@H]1C[C@H]1C; ΔE -144 kJ/mol
2. C.CC1[C@@H]2C(=O)[C@@H]12; ΔE 37 kJ/mol